Calculated reactions, lowest barriers found (electronic energies, gas phase; products apart; from a machine-learned potential)

**C=C(NCC)C(C)(O)Cl**
1. C=C(NCC)C(C)=O.Cl; barrier 29 ± 1 kcal/mol   energy change 5 ± 1 kcal/mol
2. C=C(O)C(=C)NCC.Cl; barrier 33 ± 1 kcal/mol   energy change 19 ± 1 kcal/mol
3. CC/N=C(/C)C(C)(O)Cl; barrier 67 ± 1 kcal/mol   energy change 4 ± 1 kcal/mol
4. C=C.C=C(N)C(C)(O)Cl; barrier 81 ± 1 kcal/mol   energy change 21 ± 1 kcal/mol
5. C=C(Cl)C(=C)NCC.O; barrier 83 ± 1 kcal/mol   energy change 24 ± 1 kcal/mol

---

**C=C=C(SS)/C(S)=N/SC**
1. C#C/C(SS)=C(/S)NSC; barrier 47 ± 1 kcal/mol   energy change 6 ± 1 kcal/mol
2. CS/N=C(\[S-])C1=C(C)[S+]1S; barrier 50 ± 2 kcal/mol   energy change 30 ± 1 kcal/mol

---

**C=C(N)[C@]12C[C@H](C=C1C)O2**
1. C=C(N)C1=C(C)[C@@H]2O[C@@H]2C1; barrier 30 ± 2 kcal/mol   energy change -20 ± 1 kcal/mol
2. C=C(N)C(=C)/C(C)=C\C=O; barrier 47 ± 2 kcal/mol   energy change -26 ± 1 kcal/mol

---

**CCC(=N)/C(CF)=C(\N)S**
1. C=C(C(=N)CC)C(N)=S.F; barrier 29 ± 1 kcal/mol   energy change 5 ± 1 kcal/mol
2. CC/C(N)=C(\CF)C(=N)S; barrier 35 ± 1 kcal/mol   energy change -3 ± 1 kcal/mol
3. CCC(=N)C(CF)C(N)=S; barrier 49 ± 1 kcal/mol   energy change -7 ± 1 kcal/mol
4. CCC(=N)C(=C=N)CF.S; barrier 75 ± 1 kcal/mol   energy change 32 ± 1 kcal/mol

---

**C=COC(O)(CC)OC**
1. CC=O.CCC(=O)OC; barrier 26 ± 1 kcal/mol   energy change -13 ± 1 kcal/mol
2. C=COC(=O)CC.CO; barrier 41 ± 1 kcal/mol   energy change 1 ± 1 kcal/mol
3. C/C=C(\O)OC.CC=O; barrier 53 ± 1 kcal/mol   energy change 17 ± 1 kcal/mol
4. CO[C@]1(O)CC[C@@H](C)O1; barrier 94 ± 1 kcal/mol   energy change -19 ± 1 kcal/mol

---

**C#C[C@]1(F)NC[C@H]1C**
1. C#CC1=NCC1C.F; barrier 43 ± 1 kcal/mol   energy change 11 ± 1 kcal/mol
2. C=C=C(F)NCC=C; barrier 63 ± 1 kcal/mol   energy change 4 ± 1 kcal/mol
3. C=C1N2C[C@@H](C)[C@]12F; barrier 87 ± 1 kcal/mol   energy change 10 ± 1 kcal/mol

---

**C=C(C)N(C#CO)NC**
1. C=C(C)N=C=CO.C=N; barrier 34 ± 1 kcal/mol   energy change -18 ± 1 kcal/mol
2. C=N.CC(C)=NC#CO; barrier 41 ± 1 kcal/mol   energy change -11 ± 1 kcal/mol
3. C=C(C)[N+](=C=C[O-])NC; barrier 54 ± 1 kcal/mol   energy change -8 ± 1 kcal/mol

---

**C=C(O)C(C)(CC)C(=O)CC**
1. C=C=O.CC/C(C)=C(\O)CC; barrier 39 ± 1 kcal/mol   energy change 29 ± 1 kcal/mol
2. C=C.C=C(O)/C(C)=C(\O)CC; barrier 58 ± 1 kcal/mol   energy change 33 ± 1 kcal/mol
3. CCC(=O)C(C)(CC)C(C)=O; barrier 59 ± 1 kcal/mol   energy change -10 ± 1 kcal/mol
4. C#CC(C)(CC)C(=O)CC.O; barrier 80 ± 1 kcal/mol   energy change 30 ± 1 kcal/mol
5. C=C=O.CCC(=O)C(C)CC; barrier 90 ± 1 kcal/mol   energy change 17 ± 1 kcal/mol

---

**C=C(C)C(=C)/C(=C/P)N=C=O**
1. C=C(C)C(=C)/C(C=P)=N/C=O; barrier 37 ± 1 kcal/mol   energy change 17 ± 1 kcal/mol
2. C=C1CC(=O)N/C(=C\P)C1=C; barrier 66 ± 1 kcal/mol   energy change -15 ± 1 kcal/mol
3. C=C1C(C)=CC(=O)N=C1CP; barrier 69 ± 1 kcal/mol   energy change -17 ± 1 kcal/mol

---

**CCC(=O)C1(Br)CO1**
1. CCC(=O)C(=O)CBr; barrier 37 ± 1 kcal/mol   energy change -24 ± 1 kcal/mol
2. C/C=C(\O)C1(Br)CO1; barrier 75 ± 1 kcal/mol   energy change 8 ± 1 kcal/mol

---

**CS/N=C1\OCOC1CS**
1. CSN[C@]12OCO[C@H]1CS2; barrier 40 ± 1 kcal/mol   energy change 8 ± 1 kcal/mol
2. CS/N=C1\SCC1OCO; barrier 58 ± 1 kcal/mol   energy change 8 ± 1 kcal/mol
3. C/[S+]=N/C([O-])=C/CS.C=O; barrier 60 ± 1 kcal/mol   energy change 62 ± 2 kcal/mol
4. CSNC1=C(CS)OCO1; barrier 83 ± 1 kcal/mol   energy change 18 ± 1 kcal/mol
5. CS/N=C/C(CS)OC=O; barrier 85 ± 1 kcal/mol   energy change -3 ± 1 kcal/mol
6. CS/N=C1/CC(S)OCO1; barrier 93 ± 1 kcal/mol   energy change 0 ± 1 kcal/mol

---

**SN1NC/C1=C\Cl**
1. NC/C(=C\Cl)N=S; barrier 32 ± 1 kcal/mol   energy change -17 ± 2 kcal/mol